Substituent effects on [R]C=CC=C with ammonium (hydrogen transfer between molecules), computed (electronic energies, gas phase; relative to the pair in contact; products in contact; lowest routes found; from a machine-learned potential)

R = phenoxy: C=C/C=C/Oc1ccccc1.[NH4+] → C/C=C/C=[O+]/c1ccccc1.N

| R | barrier (kcal/mol) | reaction energy (kcal/mol) |
|---|---|---|
| phenoxy | 11.1 ± 0.8 | -4.0 ± 0.8 |
| mercapto | 11.9 ± 0.4 | 6.3 ± 0.4 |
| 4-methoxyphenyl | 12.2 ± 1.0 | -5.5 ± 0.9 |
| allyl | 15.2 ± 0.6 | 14.2 ± 0.6 |
| ethyl | 15.6 ± 0.5 | 13.4 ± 0.5 |
| propargyl | 17.2 ± 0.6 | 15.6 ± 0.6 |